Calculated barriers for different R in [R]c1ccccn1 with formonitrile oxide ([4+2] cycloaddition) (electronic energies, gas phase; relative to separate molecules; lowest routes found)

R = bromo: Brc1ccccn1.C#[N+][O-] → [O-][N+]1=C[C@H]2C=C[C@@H]1N=C2Br

| R | barrier (kJ/mol) | reaction energy (kJ/mol) |
|---|---|---|
| dimethylamino | 149 ± 4 | -4 ± 4 |
| hydroxy | 158 ± 3 | 11 ± 3 |
| bromo | 158 ± 3 | 15 ± 3 |
| carboxy | 169 ± 9 | 37 ± 4 |
| chloro | 159 ± 3 | 16 ± 3 |
| cyanomethyl | 163 ± 4 | 16 ± 4 |
| ethynyl | 155 ± 3 | 14 ± 3 |